Easiest calculated reactions found for OCCCO, by partner (gas phase, electronic energies; reactants and products apart; closed-shell steps only; from a machine-learned potential, ±0.5 kcal/mol)

hydroxyborane: OBOCCCO.[H][H], barrier 23.7 kcal/mol, ΔE -26.5 kcal/mol
phosphaethene: CPOCCCO, barrier 26.7 kcal/mol, ΔE -34.7 kcal/mol
hydrogen bromide: O.OCCCBr, barrier 39.5 kcal/mol, ΔE -8.6 kcal/mol
cyclopentadiene: OCCCOC1C=CCC1, barrier 53.1 kcal/mol, ΔE -11.1 kcal/mol
methanethiol: COCCCO.S, barrier 74.4 kcal/mol, ΔE 7.3 kcal/mol